Calculated relative energies of isomers, kJ/mol (gas phase, no zero-point energy; best shapes found; machine-learned potential, ±2 kJ/mol)

isomer,energy
C/N=C(\N)C(C)C(C)=O,0
C=C(O)C(C)/C(N)=N/C,43
C/N=C1\N[C@@](C)(O)[C@H]1C,64

---

isomer,energy
C=N/C=C(/C)S,0
C=N[C@@H]1S[C@H]1C,6
C=N/C(S)=C/C,14
C=NCC(C)=S,18
C/N=C\C(C)=S,26
C=CC(S)N=C,44
C=N[CH-]/[S+]=C\C,158

---

isomer,energy
C=NCC[Si](C)(S)S,0
C=[N+](C)[Si](C)([S-])CS,42
C=NC[Si](C)(S)CS,80
C=NC[Si](C)([S-])[SH+]C,112
C=[NH+]C[Si](C)([S-])CS,131

---

isomer,energy
CCN(C)C=S,0
C/C=N/C(C)S,27
CC/N=C/CS,36
CCNCC=S,73
CCN1CC1S,114

---

isomer,energy
C[C@@H]1C(O[C@@H]2BO2)[C@H]1C,0
BC(=O)OC1[C@@H](C)[C@@H]1C,8
B=C(O)OC1[C@@H](C)[C@@H]1C,215

---

isomer,energy
CCC(=N)C(=O)Br,0
CCC1=C(Br)ON1,296
CCC1(Br)[C]ON1,444

---

isomer,energy
C[C@@H]1CS[C@H](C)[C@@H]1N,0
CC[C@@H]1SCC[C@@H]1N,0
CC[C@@H]1S[C@H](C)[C@@H]1N,56
C/C=C/[C@@H](N)[C@@H](C)S,75
C=C[C@H](N)[C@@H](S)CC,83

---

isomer,energy
CC[C@@H]1CC(=O)[C@H](C)[C@H]1N,0
CC[C@@H]1C=C(O)[C@H](C)[C@H]1N,50
CC[C@@H]1[C@@H]2[C@H](O)[C@]2(C)[C@H]1N,190

---

isomer,energy
CCC(Cl)C(N)=O,0
CC(CCl)C(=N)O,52
CCC(Cl)C(=N)O,53
CCC(O)C(=N)Cl,88

---

isomer,energy
O=C(Cl)N(Br)CO,0
OC/N=C(\Cl)OBr,115
C=NC(O)(Cl)OBr,128